Addition, calculated (electronic energies, gas phase; relative to separate molecules; closed-shell steps only; ±0.8 kcal/mol)

barrier, reaction energy in kcal/mol
- CC1=C(C=S)C1.[PH2]#[N+]/C=C/[S-] → C=C1C[C@@]1(C=S)[C@H](S)/C=N/P: 18.9, -28.0
- ClC1=NCC1Cl.FC(=S)OCCl → F[C@@](S)(OCCl)[C@@]1(Cl)CN=C1Cl: 75.0, -12.0
- C/N=C/CN=O.N#CNOCO → C/N=C/CN(O)N=C=NOCO: 32.6, -0.6
- BC1(O)C=C1.FC#C[C-]1C2O[S+]12 → BC1(O/C(F)=C/[C-]2C3O[S+]23)C=C1: 31.3, -52.5
- CC(C)N=O.N=C1CC12CS2 → CC(C)=NO[C@@]1(N)C[C@@]12CS2: 20.5, -46.8
- C=C(S)NCC.C=C([SiH3])C=S → C=C(S)NCCC/C([SiH3])=C\S: 48.5, -19.5